[4+2] cycloaddition: 6 computed examples (gas phase, electronic energies; relative to separate molecules; closed-shell steps only; machine-learned potential)

(barrier, reaction energy; kcal/mol)
Cc1occc1F.N=C=C=CO | C[C@]12O[C@H](C=C1F)[C@@H](O)C2=C=N | 18.1 ± 0.9 | -22.7 ± 0.8
C1=C(N2CN2)C1.C=C(P)C1=CC1 | PC1=C2C[C@H]2[C@@]2(N3CN3)C[C@H]2C1 | 12.9 ± 0.9 | -77.6 ± 0.8
C=C=NNSC.CC(=N)N=S | C=C1NC(C)=NSN1NSC | 4.7 ± 2.1 | -58.5 ± 2.1
C=C(Cl)CNC.N#CC(=O)N1NN1 | CNCC1(Cl)CN=C=C(N2NN2)O1 | 54.9 ± 0.9 | +37.3 ± 0.9
C=CSCCC.N=C(F)N=C=S | CCCSC1CC(=S)N=C(F)N1 | 22.3 ± 0.8 | -30.2 ± 0.8
C=C=C=CN=C.C=CC=C(N)N | C=N/C=C1/C(=C)CC=CC1(N)N | 24.2 ± 0.9 | -57.1 ± 0.8